Computed reactions, easiest found (gas phase, electronic energies; products in contact; from a machine-learned potential, ±0.7 kcal/mol)

[O-]CCCC(Cl)Oc1ccccc1
  OCCC[C-](Cl)Oc1ccccc1   reaction energy 10.1 kcal/mol; barrier 15.0 kcal/mol  ([1,5] hydrogen shift)
  OCC/C=C/Oc1ccccc1.[Cl-]   reaction energy -26.1 kcal/mol; barrier 19.7 kcal/mol  (loss of chloride)
  OCC/C=C\Cl.[O-]c1ccccc1   reaction energy -9.6 kcal/mol; barrier 26.9 kcal/mol
  C1CO1.C=COc1ccccc1.[Cl-]   reaction energy 8.6 kcal/mol; barrier 46.0 kcal/mol
  OC[CH-]CC(Cl)Oc1ccccc1   reaction energy 30.0 kcal/mol; barrier 48.0 kcal/mol  ([1,3] hydrogen shift)
  O[CH-]CCC(Cl)Oc1ccccc1   reaction energy 39.8 kcal/mol; barrier 69.5 kcal/mol  ([1,2] hydrogen shift)
  C=C.[O-]CC(Cl)Oc1ccccc1   reaction energy 20.9 kcal/mol; barrier 71.0 kcal/mol  (loss of ethylene)
[O-]CCCC(Cl)CCO
  OC/C=C\CCCO.[Cl-]   reaction energy -25.3 kcal/mol; barrier 19.3 kcal/mol  (loss of chloride)
  OCCC1CCCO1.[Cl-]   reaction energy -24.3 kcal/mol; barrier 19.8 kcal/mol  (loss of chloride)
  OCCC[C-](Cl)CCO   reaction energy 27.8 kcal/mol; barrier 28.2 kcal/mol  ([1,5] hydrogen shift)
  OCC/C=C/CCO.[Cl-]   reaction energy -25.6 kcal/mol; barrier 37.5 kcal/mol  (loss of chloride)
  OC[CH-]CC(Cl)CCO   reaction energy 36.4 kcal/mol; barrier 52.9 kcal/mol  ([1,3] hydrogen shift)
CC(=O)C(Cl)CCC[O-]
  C/C([O-])=C(/Cl)CCCO   reaction energy -4.7 kcal/mol; barrier 7.2 kcal/mol  ([1,5] hydrogen shift)
  CC(=O)/C=C/CCO.[Cl-]   reaction energy -31.5 kcal/mol; barrier 18.8 kcal/mol  (loss of chloride)
  C1CO1.C=CC(C)=O.[Cl-]   reaction energy 3.1 kcal/mol; barrier 46.1 kcal/mol
  CC(=O)C(Cl)C[CH-]CO   reaction energy 31.0 kcal/mol; barrier 50.3 kcal/mol  ([1,3] hydrogen shift)